Calculated reactions (gas phase, electronic energies; products apart; closed-shell steps only; ±0.6 kcal/mol)

NS[C:2](F)(C#[CH:1])[CH2:3]C=[CH2:4] → NS[C:2](F)=C=[CH:1][CH2:4]C=[CH2:3] ([3,3] sigmatropic shift): broken C2-C3; formed C1-C4; activation energy 36.7 kcal/mol, energy change 2.2 kcal/mol

C#C[C:1](SN)([F:2])[CH2:3]C=C → C#C/[C:1](SN)=[CH:3]/C=C.[FH:2] (loss of hydrogen fluoride): broken C1-F2, C3-H4; formed F2-H4; activation energy 61.5 kcal/mol, energy change 4.3 kcal/mol

C=CCC(F)(S[NH2:3])[C:2]#[CH:1] → C=CCC1(F)S[NH:3][C:2]1=[CH2:1] (rearrangement): broken N3-H4; formed C1-H4, C2-N3; activation energy 66.3 kcal/mol, energy change -9.6 kcal/mol

C=[CH:3]CC(F)([C:2]#[CH:1])[S:4]N → C=[C:3]1CC2(F)[C-:2]([CH2:1]1)[S+:4]2N (rearrangement): broken C3-H5; formed C1-C3, C1-H5, C2-S4; activation energy 69.2 kcal/mol, energy change 16.5 kcal/mol

C#CC(F)(C[CH:1]=[CH2:2])S[NH2:3] → C#C[C@@]1(F)C[C@@H:1]([CH3:2])[NH:3]S1 (rearrangement): broken N3-H4; formed C1-N3, C2-H4; activation energy 78.7 kcal/mol, energy change -13.8 kcal/mol

* * *

CN(C)[CH2:1][CH2:2][CH:3](F)[Cl:4] → CN(C)[CH2:1][Cl:4].F[CH:3]=[CH2:2] (fragmentation): broken C1-C2, C3-Cl4; formed C1-Cl4; activation energy 57.4 kcal/mol, energy change 21.9 kcal/mol

C[N:1](C)[CH2:2][CH2:3]C(F)Cl → C[NH:1]C.FC(Cl)[CH:3]=[CH2:2] (loss of dimethylamine): broken N1-C2, C3-H4; formed N1-H4; activation energy 61.8 kcal/mol, energy change 24.0 kcal/mol

CN(C)C[CH2:1][CH:2](F)[Cl:3] → CN(C)C/[CH:1]=[CH:2]\F.[ClH:3] (loss of hydrogen chloride): broken C1-H4, C2-Cl3; formed Cl3-H4; activation energy 62.0 kcal/mol, energy change 21.1 kcal/mol

CN(C)C[CH2:1][CH:2](Cl)[F:3] → CN(C)C/[CH:1]=[CH:2]\Cl.[FH:3] (loss of hydrogen fluoride): broken C1-H4, C2-F3; formed F3-H4; activation energy 67.3 kcal/mol, energy change 15.6 kcal/mol

* * *

COc1ccc(C(OC)[CH:1]=[N+]([O-])[O-:2])cc1 → COc1ccc(C(OC)[C:1]N([O-])[OH:2])cc1 ([1,3] hydrogen shift): broken C1-H3; formed O2-H3; activation energy 50.7 kcal/mol, energy change 33.7 kcal/mol